Computed reactant, transition state and product (gas phase, electronic energies; from a machine-learned potential, ±0.7 kcal/mol)

C/N=C(/N)C(C)(S)S → CNC(=N)C(C)(S)S ([1,3] hydrogen shift)

Start (Å)
C 1.897 -0.951 -0.701
N 0.774 -0.430 -1.453
C -0.241 0.181 -0.987
N -1.107 0.760 -1.902
C -0.662 0.490 0.460
C 0.231 -0.037 1.571
S -2.378 -0.117 0.743
S -0.761 2.318 0.544
H 2.573 -1.421 -1.410
H 1.616 -1.705 0.033
H 2.452 -0.163 -0.192
H -0.902 0.477 -2.847
H -2.084 0.729 -1.660
H -0.194 0.267 2.525
H 0.269 -1.125 1.557
H 1.237 0.363 1.491
H -2.092 -1.423 0.625
H -0.811 2.359 1.882

Saddle point (Å), 41.7 kcal/mol above the start
C 1.871 -0.851 -0.882
N 0.562 -0.517 -1.404
C -0.386 0.251 -0.882
N -1.027 0.778 -1.919
C -0.755 0.502 0.563
C 0.203 -0.086 1.586
S -2.452 -0.136 0.839
S -0.860 2.318 0.724
H 2.423 -1.343 -1.679
H 1.820 -1.542 -0.042
H 2.438 0.031 -0.575
H -0.093 -0.007 -2.471
H -2.010 0.998 -1.833
H -0.157 0.146 2.586
H 0.249 -1.170 1.483
H 1.201 0.331 1.464
H -2.143 -1.432 0.672
H -1.067 2.300 2.049

Product (Å), -2.0 kcal/mol from the start
C 1.979 0.540 -0.887
N 0.841 -0.262 -1.319
C -0.475 0.023 -0.965
N -1.355 0.014 -1.888
C -0.770 0.179 0.541
C -0.053 -0.891 1.360
S -2.559 0.122 0.893
S -0.271 1.875 1.023
H 2.869 0.119 -1.346
H 2.104 0.502 0.189
H 1.897 1.590 -1.179
H 0.847 -0.406 -2.319
H -2.284 0.119 -1.490
H -0.284 -0.763 2.416
H -0.392 -1.878 1.045
H 1.023 -0.843 1.222
H -2.716 -1.193 0.670
H -0.581 1.727 2.317

Changing bonds at start, saddle and product (Å; atoms numbered as listed): N4–H12 1.01, 1.34, 2.28; N2–H12 2.36, 1.35, 1.01


CC[C@H]1C[C@](C)(N)CC=N1 → C=C(C)N.C=C/N=C/CC (retro-[4+2] cycloaddition)

Start (Å)
C 2.095 -2.219 1.703
C 0.674 -1.695 1.571
C 0.524 -0.689 0.442
C -0.926 -0.250 0.249
C -1.103 0.782 -0.881
C -1.954 1.950 -0.405
N -1.818 0.144 -1.990
C 0.291 1.305 -1.310
C 1.214 1.428 -0.134
N 1.356 0.488 0.714
H 2.399 -2.747 0.798
H 2.787 -1.394 1.861
H 2.185 -2.911 2.539
H -0.019 -2.521 1.398
H 0.367 -1.208 2.500
H 0.887 -1.153 -0.487
H -1.262 0.177 1.196
H -1.560 -1.113 0.043
H -2.149 2.644 -1.226
H -1.447 2.495 0.391
H -2.909 1.586 -0.030
H -1.878 0.783 -2.776
H -1.304 -0.666 -2.317
H 0.195 2.248 -1.849
H 0.727 0.576 -2.002
H 1.788 2.338 0.015

Saddle point (Å), 58.4 kcal/mol above the start
C 2.159 -1.841 2.017
C 0.730 -1.501 1.612
C 0.707 -0.616 0.390
C -1.200 -0.590 -0.028
C -1.639 0.518 -0.766
C -1.799 1.822 -0.060
N -2.242 0.387 -1.993
C 0.765 1.100 -1.771
C 1.248 1.401 -0.533
N 1.169 0.628 0.576
H 2.680 -2.367 1.216
H 2.708 -0.927 2.235
H 2.172 -2.477 2.902
H 0.164 -2.416 1.421
H 0.237 -0.969 2.427
H 0.996 -1.134 -0.532
H -1.460 -0.556 1.021
H -1.343 -1.564 -0.485
H -1.882 2.657 -0.751
H -0.943 1.974 0.598
H -2.699 1.788 0.559
H -2.207 1.196 -2.589
H -2.077 -0.477 -2.482
H 0.808 1.843 -2.557
H 0.472 0.103 -2.057
H 1.633 2.401 -0.359

Product (Å), +32.1 kcal/mol from the start
C 2.637 -0.815 1.872
C 1.289 -0.363 1.320
C 1.407 0.164 -0.070
C -2.062 -1.677 0.031
C -2.180 -0.342 0.015
C -2.136 0.497 1.254
N -2.435 0.392 -1.143
C 0.644 0.913 -2.796
C 1.054 1.663 -1.769
N 0.941 1.297 -0.418
H 3.081 -1.585 1.241
H 3.336 0.018 1.926
H 2.525 -1.228 2.873
H 0.600 -1.211 1.289
H 0.840 0.403 1.949
H 1.931 -0.464 -0.800
H -1.960 -2.203 0.967
H -2.109 -2.262 -0.877
H -1.381 1.278 1.150
H -1.895 -0.108 2.124
H -3.099 0.981 1.413
H -1.949 1.276 -1.172
H -2.283 -0.122 -1.997
H 0.717 1.278 -3.809
H 0.210 -0.064 -2.632
H 1.439 2.662 -1.927

Bond lengths, start to saddle to product (Å; atoms in order): C3–C4 1.53, 1.95, 3.93; C5–C8 1.55, 2.67, 4.18


C=N/C(C)=C1\C(=N)C1CC → CC/C=C1/C(=N)CN=C1C ([1,5] shift of a group)

Start (Å)
C 2.585 -1.920 0.607
N 2.772 -0.666 0.705
C 1.800 0.191 0.153
C 2.342 1.303 -0.682
C 0.505 0.046 0.441
C -0.556 -0.566 1.162
N -1.056 -1.439 1.933
C -0.885 0.619 0.325
C -1.690 0.428 -0.943
C -3.184 0.396 -0.655
H 1.732 -2.344 0.074
H 3.300 -2.593 1.067
H 3.056 1.885 -0.099
H 2.875 0.905 -1.547
H 1.541 1.952 -1.025
H -0.330 -2.088 2.239
H -1.075 1.548 0.859
H -1.379 -0.509 -1.410
H -1.452 1.228 -1.647
H -3.516 1.335 -0.211
H -3.757 0.233 -1.566
H -3.418 -0.404 0.047

Saddle point (Å), 27.2 kcal/mol above the start
C 2.255 -1.961 0.906
N 2.624 -0.780 0.563
C 1.687 0.119 0.137
C 2.088 1.116 -0.896
C 0.434 0.180 0.713
C -0.158 -0.709 1.610
N -0.995 -1.299 2.295
C -0.781 0.807 0.319
C -1.341 0.712 -1.067
C -2.825 0.360 -1.069
H 1.280 -2.368 0.639
H 2.961 -2.603 1.419
H 3.122 1.410 -0.728
H 2.019 0.703 -1.904
H 1.439 1.991 -0.845
H -0.623 -1.845 3.068
H -1.399 1.254 1.089
H -0.771 -0.032 -1.630
H -1.196 1.664 -1.591
H -3.397 1.109 -0.522
H -3.218 0.314 -2.085
H -2.995 -0.603 -0.590

Product (Å), -53.3 kcal/mol from the start
C 1.708 -1.625 1.726
N 2.273 -1.188 0.451
C 1.445 -0.405 -0.146
C 1.804 0.189 -1.467
C 0.185 -0.185 0.592
C 0.328 -1.008 1.816
N -0.568 -1.130 2.712
C -0.907 0.553 0.338
C -1.223 1.417 -0.838
C -2.467 0.911 -1.569
H 1.673 -2.715 1.764
H 2.350 -1.289 2.541
H 2.772 -0.198 -1.773
H 1.060 -0.057 -2.224
H 1.859 1.276 -1.397
H -0.248 -1.748 3.456
H -1.684 0.489 1.097
H -0.386 1.484 -1.525
H -1.418 2.428 -0.472
H -3.308 0.822 -0.884
H -2.751 1.591 -2.370
H -2.285 -0.073 -2.002

Bond lengths, start to saddle to product (Å; atoms in order): C6–C8 1.49, 2.09, 2.48; C1–C6 3.47, 2.81, 1.51